Computed reactions, easiest found (gas phase, no zero-point energy; products apart)

Reactant: B[C@@](N)(C[C@@H](C)C#C)N1OO1
Product: C#CC(C)C[BH2-]C(N)=[N+]1OO1
Reaction energy: 1.1 ± 0.8 kcal/mol
Barrier: 11.3 ± 0.8 kcal/mol

Reactant: B[C@@](N)(C[C@@H](C)C#C)N1OO1
Product: BC(=N)CC(C)C#C.N1OO1
Reaction energy: 14.8 ± 0.8 kcal/mol
Barrier: 43.4 ± 0.8 kcal/mol

Reactant: CO[C@@](O)(F)[C@H]1O[C@@H]2C[C@@]21C
Product: COC(=O)[C@H]1O[C@@H]2C[C@]12C.F
Reaction energy: 1.1 ± 0.8 kcal/mol
Barrier: 32.9 ± 0.8 kcal/mol

Reactant: CO[C@@](O)(F)[C@H]1O[C@@H]2C[C@@]21C
Product: COC(O)(F)/C=C(\C)CC=O
Reaction energy: -27.5 ± 0.8 kcal/mol
Barrier: 47.5 ± 2.1 kcal/mol

Reactant: CO[C@@](O)(F)[C@H]1O[C@@H]2C[C@@]21C
Product: CO[C@@](O)(F)[C@@H](O)C1(C)C=C1
Reaction energy: 12.3 ± 0.8 kcal/mol
Barrier: 75.1 ± 2.1 kcal/mol

Reactant: CO[C@@](O)(F)[C@H]1O[C@@H]2C[C@@]21C
Product: COC(=O)F.C[C@@]12CO[C@@H]1C2
Reaction energy: 6.0 ± 0.8 kcal/mol
Barrier: 87.8 ± 0.8 kcal/mol

Reactant: C=C(CCl)C/N=C/C
Product: C=C(C)CCl.CC#N
Reaction energy: -2.7 ± 0.6 kcal/mol
Barrier: 45.0 ± 0.6 kcal/mol

Reactant: C=C(CCl)C/N=C/C
Product: CC1C/C(=C\Cl)CN1
Reaction energy: -10.0 ± 0.6 kcal/mol
Barrier: 58.1 ± 0.6 kcal/mol